Calculated reactions, lowest barriers found (gas phase, no zero-point energy; relative to separate molecules; products apart, ions in contact; closed-shell steps only; from a machine-learned potential)

# C=NCC#CC.N=COC1CN1

| product | barrier (kcal/mol) | reaction energy (kcal/mol) | kind |
|---|---|---|---|
| C=C=C(CN=C)[C@@H](N)O[C@@H]1CN1 | 39 ± 1 | -11 ± 1 | addition |


# C=NC1=N[C@@]23CC[C@@]12C3

| product | barrier (kcal/mol) | reaction energy (kcal/mol) | kind |
|---|---|---|---|
| C=NC1=NC(=C)CC1=C | 32 ± 2 | -67 ± 1 |  |
| C=NC12N=C1CCC2=C | 48 ± 1 | -20 ± 1 |  |
| C=NC1=NC2=CC1CC2 | 56 ± 1 | 8 ± 2 |  |
| C/N=C1\N2[C@H]3[C@]14CC[C@]324 | 86 ± 1 | 39 ± 1 |  |


# C=CNC(C=N)(CCC)NC

| product | barrier (kcal/mol) | reaction energy (kcal/mol) | kind |
|---|---|---|---|
| CC=N.CCC/C(C=N)=N\C | 40 ± 1 | 7 ± 1 |  |
| CCC[C@@]1(NC)C=N[C@H](C)N1 | 56 ± 1 | -18 ± 1 |  |
| C=C/N=C(\C=N)CCC.CN | 56 ± 1 | 16 ± 1 | loss of methylamine |
| C/C=N/C(C=N)(CCC)NC | 65 ± 1 | -5 ± 1 | [1,3] hydrogen shift |


# C[C@@H]1CC[C@@](C)(Cl)O1

| product | barrier (kcal/mol) | reaction energy (kcal/mol) | kind |
|---|---|---|---|
| C=C1CCC(C)O1.Cl | 31 ± 1 | 22 ± 1 | loss of hydrogen chloride |
| C[C@@H]1CC[C@@H](CCl)O1 | 66 ± 1 | 8 ± 1 |  |
| C=C(Cl)CCC(C)O | 77 ± 1 | 18 ± 1 |  |
| C/C(Cl)=C/CC(C)O | 89 ± 1 | 16 ± 1 |  |


# CCC1(C(C)C)CS1

| product | barrier (kcal/mol) | reaction energy (kcal/mol) | kind |
|---|---|---|---|
| CC/C(=C\S)C(C)C | 55 ± 2 | 3 ± 1 |  |
| C/C=C(/CS)C(C)C | 55 ± 1 | 6 ± 1 |  |
| CC/C(=C/S)C(C)C | 56 ± 2 | 4 ± 1 |  |
| C/C=C(\CS)C(C)C | 56 ± 1 | 4 ± 1 |  |
| CCC(CS)=C(C)C | 57 ± 1 | 4 ± 1 |  |
| CCCC(=S)C(C)C | 72 ± 2 | 0 ± 1 |  |
| CC[C@@]1(C)CS[C@H]1C | 76 ± 1 | 1 ± 1 |  |


# CCC(O)CN(O)SC

| product | barrier (kcal/mol) | reaction energy (kcal/mol) | kind |
|---|---|---|---|
| CCC(O)/C=N/SC.O | 46 ± 1 | -27 ± 1 | loss of water |
| C/C=C\CN(O)SC.O | 72 ± 1 | 16 ± 1 | loss of water |
| C/C=C/CN(O)SC.O | 76 ± 1 | 16 ± 1 | loss of water |


# C[C@@H](F)N(SN)[C@@](C)(F)S

| product | barrier (kcal/mol) | reaction energy (kcal/mol) | kind |
|---|---|---|---|
| CC(=S)N(SN)C(C)F.F | 30 ± 1 | 1 ± 1 | loss of hydrogen fluoride |
| CC(F)[NH+](SN)C(C)(F)[S-] | 36 ± 1 | 26 ± 1 | [1,3] hydrogen shift |
| C=CN(SN)C(C)(F)S.F | 48 ± 1 | 18 ± 1 | loss of hydrogen fluoride |
| C/C(F)=N/C(C)F.NSS | 54 ± 1 | 2 ± 1 |  |
| C=C(S)N(SN)C(C)F.F | 54 ± 1 | 16 ± 1 | loss of hydrogen fluoride |
| C[C@@H](F)N[C@@](C)(F)S.N=S | 58 ± 1 | 33 ± 2 |  |
| C/C(F)=N\C(C)F.[NH2+]=S.[SH-] | 60 ± 2 | 50 ± 2 |  |


# C[C@@H]1C(=O)[C@](F)(C=O)C2=C1N2

| product | barrier (kcal/mol) | reaction energy (kcal/mol) | kind |
|---|---|---|---|
| C/C=C(\O)C(F)(C=O)C1=C=N1 | 44 ± 1 | 3 ± 1 |  |


# CN/C=N/N.OC1=N[C]CC1

| product | barrier (kcal/mol) | reaction energy (kcal/mol) | kind |
|---|---|---|---|
| CN[C@@H]1N(N)[C@]12CCC(O)=N2 | -7 ± 1 | -59 ± 1 | [2+1] cycloaddition |
| CN/C=N/N.OC1=NC=CC1 | 17 ± 1 | -57 ± 1 | hydrogen shift, carried by another molecule |


# CNCON(C)OC=S

| product | barrier (kcal/mol) | reaction energy (kcal/mol) | kind |
|---|---|---|---|
| C=NOCNC.O=CS | 22 ± 1 | -24 ± 1 |  |
| C=NOC=S.CNCO | 54 ± 2 | -15 ± 1 |  |
| CN=O.CNCOC=S | 56 ± 1 | -9 ± 1 |  |


# C=CC(N)SN.O=C/C(S)=N\O

| product | barrier (kcal/mol) | reaction energy (kcal/mol) | kind |
|---|---|---|---|
| C[C@@H]([C@H](N)SN)N(O)C(S)=C=O | 44 ± 1 | -6 ± 1 | addition |
| NSC(N)CCN(O)C(S)=C=O | 46 ± 1 | -4 ± 1 | addition |
| NSC(N)CCO/N=C(/S)C=O | 52 ± 1 | -18 ± 1 | addition |


# C=C[C@@]1([SiH3])[C@H](C)N1SC

| product | barrier (kcal/mol) | reaction energy (kcal/mol) | kind |
|---|---|---|---|
| C/C=C([SiH3])\C(C)=N/SC | 37 ± 2 | -28 ± 1 |  |
| C/C=C([SiH3])\C(C)=N\SC | 38 ± 2 | -28 ± 1 |  |
| C=C[C-]([SiH3])/[N+](=C\C)SC | 45 ± 1 | 14 ± 1 | ring opening |
| CSN1[C@@H](C)[C@@]12[SiH2][C@H]2C | 55 ± 1 | 12 ± 1 |  |